Addition, calculated (gas phase, no zero-point energy; relative to separate molecules; closed-shell steps only)

barrier, reaction energy in kcal/mol
CCO.CN(C)/C=C/CF | CCOC(CF)CN(C)C | 65.0 ± 0.7 | -9.9 ± 0.7
CN(C)/C=C/CC#N.O=CO | CN(C)CC(CC#N)OC=O | 45.6 ± 0.8 | -11.1 ± 0.8
CO/C=C/N(C)C.CP(C)C | COCC(CP(C)C)N(C)C | 65.6 ± 0.8 | -17.4 ± 0.8
C1=CSNO1.N=C1NNC1O | O[C@H]1NN=C1N[C@@H]1CONS1 | 32.9 ± 0.8 | -20.5 ± 0.8
C=C=O.c1ccoc1 | O=C=CC1C=CCO1 | 54.5 ± 0.3 | -1.9 ± 0.3
COC=C=O.Cl | CO/C=C(\O)Cl | 36.3 ± 0.4 | -20.0 ± 0.4
CN(C)/C=C/[SiH3].c1ccncc1 | CN(C)[C@H](C=[SiH2])[C@@H]1C=CC=NC1 | 64.9 ± 0.8 | 36.8 ± 0.8
C=CNP.CC(=O)COP | C=C(COP)OC(C)NP | 37.4 ± 0.7 | -5.4 ± 0.7
C#N.O=C=C[N+](=O)[O-] | N#CC(=O)/C=[N+](/[O-])O | 29.8 ± 0.6 | -19.9 ± 0.6
C=C(C=S)OO.O/N=C\N1CS1 | C[C@](C=S)(OO)[C@@H](N=O)N1CS1 | 30.1 ± 0.9 | -2.2 ± 0.9
C#N.C[Si](C)(C)C=C=O | [C-]#[N+]C(=O)C[Si](C)(C)C | 38.0 ± 0.6 | -5.5 ± 0.6
C=CC=C=O.P | O=C=CCCP | 52.4 ± 0.5 | -21.6 ± 0.4
C=C(C)C=C=O.NN | CC(C=C=O)CNN | 57.0 ± 0.6 | -15.1 ± 0.6
CC(=O)C=C=O.Nc1ccccc1 | CC(=O)/C=C(\O)Nc1ccccc1 | 24.1 ± 0.9 | -12.6 ± 0.9
C=C/C=C/N(C)C.[SiH4] | C=CCC([SiH3])N(C)C | 60.9 ± 0.6 | -15.0 ± 0.6